Isomers, calculated energies in eV (gas phase, no zero-point energy; best shapes found; ±0.03 eV)

CC[C@]1(C)CC(=O)C[C@@H]1N < CCC1CNCCC(=O)C1 < CC/C(C)=C\C(=O)CCN < C=C(CC)CC(=O)CCN < CCC1=CC(CCN)OC1 < C/C=C1\COC(CCN)C1
0.00, 0.45, 0.71, 0.80, 1.07, 1.08

CC1=C(F)C(C)NC=N1 < CC1=NCNC(C)=C1F < C=C1NCNC(C)=C1F < C=N/C(C)=C(/F)C(C)=N < CC1=C(F)C(C)N2CN12
0.00, 0.17, 0.45, 1.05, 2.09

C#C[C@H]1CC[C@H]1C#N < C1=CCCC=C=NC=1 < C1=CCCC2C=C2N=1
0.00, 1.06, 2.24

NC(=O)CCCC=S < NC(=O)[C@H]1CC[C@@H]1S < N=C(O)[C@H]1CC[C@@H]1S < N/C(O)=C\CCC=S
0.00, 0.07, 0.63, 0.99

C/C=C(/N)CNC=O < C=CC1(N)CNCO1 < C=CC(N)(O)CN=C ≈ C=CC(=N)CNCO < C[C@H]1N2CO[C@@]1(N)C2 < C=C=C(N)CNCO < C=[C-]C1([NH3+])CNCO1
0.00, 0.75, 1.05, 1.05, 1.59, 1.84, 3.90

C/C=C(/CO)C(=O)CO < OCC1=C(CO)OCC1 < OC=C=C(CO)CCO
0.00, 0.23, 1.24